Calculated reaction energies (gas phase, no zero-point energy; products apart; closed-shell steps only; from a machine-learned potential, ±0.03 eV)

C[C@H]1CC(=N)O[C@@H](C)C1
  C[C@@H](CC#N)C[C@H](C)O   ΔE = 0.19 eV

CSC(=O)O[C@]12C[C@H]1CO2
  C=CCC(=O)OC(=O)SC   ΔE = -1.89 eV
  CSC(=O)C1COC(=O)C1   ΔE = -2.57 eV
  CSC(=O)CC1COC1=O   ΔE = -1.94 eV
  CSC(=O)OC1=CC1CO   ΔE = 0.62 eV

C=C/C(=N\C)C(O)NC
  C=C[C@]1(NC)O[C@H]1NC   ΔE = 0.70 eV
  C=CC(/C=N/C)=N\C.O   ΔE = 0.53 eV  (loss of water)
  C/N=C1/[C@@H](NC)O[C@H]1C   ΔE = 0.40 eV

CC[C@H]1C=NN[C@@]12CNC2=O
  CC[C@H]1C=NN[C@@]12CN=C2O   ΔE = 0.68 eV  ([1,3] hydrogen shift)
  CC[C@H]1C=[NH+][N-][C@@]12CNC2=O   ΔE = 0.99 eV  ([1,2] hydrogen shift)
  CCC1C=NN=C1CN.[C-]#[O+]   ΔE = 0.36 eV  (loss of carbon monoxide)
  CC[C@H]1C=NN[C@@]12CN2C=O   ΔE = 0.79 eV
  CC[C@@H]1C2=C(NC2)O[C@@H]1N=N   ΔE = 2.78 eV  ([3,3] sigmatropic shift)

CCC/C(Cl)=N/CF
  CCC=C=NCF.Cl   ΔE = 1.33 eV  (loss of hydrogen chloride)
  C=C.C=C(Cl)NCF   ΔE = 1.42 eV  (loss of ethylene)
  C=NC(F)(Cl)CCC   ΔE = 0.20 eV  ([1,3] shift of a group)
  CC/C=C(\Cl)NCF   ΔE = 0.26 eV  ([1,3] hydrogen shift)
  CCC(Cl)/C=N\CF   ΔE = 0.37 eV
  FC/N=C/CCCCl   ΔE = 0.20 eV

CC(C)OC1(O)CS1
  CC(C)OC(=O)CS   ΔE = -1.10 eV
  CC(C)SCC(=O)O   ΔE = -1.32 eV
  CC(C)O/C(O)=C\S   ΔE = 0.03 eV
  CC(C)O.O=C1CS1   ΔE = 0.58 eV
  CC1(C)OC1(O)CS   ΔE = -0.06 eV

CCC(C)(F)SC(=O)OC
  C=C(F)CC.COC(O)=S   ΔE = 1.23 eV
  C/C=C(/C)F.COC(O)=S   ΔE = 1.15 eV
  C/C=C(\C)F.COC(=O)S   ΔE = 0.97 eV
  C/C=C(/C)SC(=O)OC.F   ΔE = 0.54 eV  (loss of hydrogen fluoride)
  C=C(CC)SC(=O)OC.F   ΔE = 0.65 eV  (loss of hydrogen fluoride)

C[C@H]1CCCN[C@]1(F)C=O
  CC1CCCN=C1C=O.F   ΔE = 0.41 eV  (loss of hydrogen fluoride)
  CC1CCCNC1=C=O.F   ΔE = 1.04 eV  (loss of hydrogen fluoride)
  C[C@H]1CCC[NH2+][C@]1(F)[C-]=O   ΔE = 2.88 eV  ([1,3] hydrogen shift)
  CC1CCCN=C1F.[C-]#[O+].[H][H]   ΔE = 1.16 eV
  C/C=C\CCN/C(F)=C\O   ΔE = 1.47 eV
  CC(CCC=N)/C(F)=C\O   ΔE = 1.25 eV